Easiest reactions found, calculated (gas phase, no zero-point energy; products apart; from a machine-learned potential)

Reactant: N[C@]12CC[C@@]1(O)C2
Product: C=C(N)CC(=C)O
Barrier: 44.8 ± 2.1 kcal/mol
Reaction energy: -22.8 ± 0.5 kcal/mol

Reactant: N[C@]12CC[C@@]1(O)C2
Product: C=C(N)C1(O)CC1
Barrier: 52.1 ± 0.5 kcal/mol
Reaction energy: -10.2 ± 0.5 kcal/mol

Reactant: N[C@]12CC[C@@]1(O)C2
Product: CC1(N)CCC1=O
Barrier: 65.6 ± 0.5 kcal/mol
Reaction energy: -26.1 ± 0.5 kcal/mol

Reactant: N[C@]12CC[C@@]1(O)C2
Product: NC1=C(O)CCC1
Barrier: 69.9 ± 2.1 kcal/mol
Reaction energy: -34.8 ± 0.5 kcal/mol

Reactant: N[C@]12CC[C@@]1(O)C2
Product: CCC1(N)CC1=O
Barrier: 81.2 ± 0.5 kcal/mol
Reaction energy: -1.2 ± 0.5 kcal/mol

Reactant: CB1CC1OC(F)=C=O
Product: CB1C=C1.O=CC(=O)F
Barrier: 18.4 ± 0.7 kcal/mol
Reaction energy: -37.7 ± 0.6 kcal/mol

Reactant: CB1CC1OC(F)=C=O
Product: CB1CC(=O)[C@]2(F)O[C@H]12
Barrier: 22.6 ± 0.6 kcal/mol
Reaction energy: -60.6 ± 0.6 kcal/mol

Reactant: CB1CC1OC(F)=C=O
Product: CB1CC2OC2=C(F)O1
Barrier: 25.2 ± 0.7 kcal/mol
Reaction energy: -50.3 ± 0.6 kcal/mol

Reactant: CB1CC1OC(F)=C=O
Product: C=[B-]1C=[O+]C(F)(C=O)C1
Barrier: 39.6 ± 2.1 kcal/mol
Reaction energy: -38.8 ± 0.6 kcal/mol